Calculated barriers (gas phase, electronic energies; relative to separate molecules; closed-shell steps only; machine-learned potential)

product, barrier (kcal/mol)

From FC1=CC(F)O1
O=C(F)/C=C/F	16.2 ± 0.4  (ring opening)
O=C(F)/C=C\F	25.8 ± 0.4  (ring opening)
FC1(F)C=CO1	73.4 ± 0.4  ([1,3] shift of a group)
C#CF.O=CF	74.2 ± 0.5  (retro-[2+2] cycloaddition)

From C[C@H]1/C(=C/[SiH3])[C@](O)(F)[C@@H]1C
C[C@H]1C(=O)/C(=C\[SiH3])[C@@H]1C.F	40.1 ± 0.7  (loss of hydrogen fluoride)
CCC(C)/C(=C/[SiH3])C(=O)F	73.0 ± 0.7

From CC1(C)CCC1(N)N
CC1(C)CCC1=N.N	57.0 ± 0.6  (loss of ammonia)
CCC(C)(C)C(=N)N	64.2 ± 0.6
C=C(C)C.C=C(N)N	76.3 ± 2.1  (retro-[2+2] cycloaddition)

From C/N=N/C1=C(S)C1
CN/N=C1/CC1=S	14.1 ± 0.5  ([1,5] hydrogen shift)
CN/N=C1C=C\1S	51.1 ± 0.5  ([1,5] hydrogen shift)

From C[C@H](O)[C@H]1C/C1=C/Cl
CC=O.ClCC1=CC1	59.3 ± 0.6  (loss of acetaldehyde)
C=CC1C/C1=C/Cl.O	72.3 ± 0.6  (loss of water)
C/C=C1/C/C1=C/Cl.O	73.3 ± 0.6  (loss of water)
C/C(=C/Cl)[C@@H]1O[C@H]1C	75.5 ± 0.6
C/C=C\C/C(O)=C/Cl	75.5 ± 0.6
C[C@@H]1O[C@]2(CCl)C[C@H]12	76.9 ± 0.6
CC=O.ClC=C1CC1	89.5 ± 0.6  (loss of acetaldehyde)

From FC1NC=C1Cl.PCS/C=C/S
F[C@H]1N[C@H]([C@H](C=S)SCP)[C@H]1Cl	13.1 ± 0.8  (addition)
F[C@H]1NC[C@]1(Cl)[C@H](C=S)SCP	24.8 ± 0.9  (addition)
F[C@H]1N=C[C@@]1(Cl)[C@H](CS)SCP	31.7 ± 0.8  (addition)

From O=C[C@]1(Br)C[C@@H]2O[C@@H]2O1
Br.O=CC1=C[C@@H]2O[C@@H]2O1	42.1 ± 0.6  (loss of hydrogen bromide)
O=CC1(Br)CC(=O)CO1	53.0 ± 0.6
O=C[C@]1(Br)C=C[C@H](O)O1	59.6 ± 0.6
O=C[C@H]1C[C@@](Br)(C=O)O1	63.1 ± 0.6

From CC=C=C(Br)CCCBr
Br.C=CC#CCCCBr	47.5 ± 0.7  (loss of hydrogen bromide)
Br.CC=C=C=CCCBr	56.1 ± 2.1  (loss of hydrogen bromide)
Br.C=CCC(Br)=C=CC	60.6 ± 0.7  (loss of hydrogen bromide)

From S=C1[C@@H]2C[C@H]1C2
C=CCC=C=S	32.6 ± 0.4
S[C@@]12[C@H]3[C@@H]1C[C@H]32	73.2 ± 0.4

From OCC1(O)NCNS1
O=C(CO)NCNS	40.2 ± 0.6
C1NSC2(CO2)N1.O	40.4 ± 0.6  (loss of water)
OC/C(O)=N/CNS	46.8 ± 0.6
O.O=C1CSNCN1	50.7 ± 0.6  (loss of water)
O.OCC1=NCNS1	50.8 ± 0.6  (loss of water)
C=NSC(N)(O)CO	59.8 ± 0.6

From C=NSCCl.NO[C@H]1C[C@H]1F
F[C@@H]1C[C@@H]1ONCNSCCl	36.9 ± 0.8  (addition)

From COCSC=C=C=S
COCSC#CC=S	37.8 ± 0.6  ([1,5] shift of a group)
COCC(=C=S)C=S	39.1 ± 0.6  ([1,3] shift of a group)
C#CC=S.COC=S	47.0 ± 0.6
S=C=CC1COCS1	81.3 ± 0.6
CC1SCOC1=C=S	94.6 ± 2.1